Partners for O=C(O)C1=CCC1: lowest calculated barriers found (electronic energies, gas phase; reactants and products apart; closed-shell steps only)

| partner | products | barrier (eV) | reaction energy (eV) |
|---|---|---|---|
| formic acid | O=COC(O)(O)C1=CCC1 | 0.65 ± 0.02 | 0.24 ± 0.02 |
| hydrogen fluoride | OC(O)=C1CCC1F | 1.24 ± 0.03 | 0.37 ± 0.02 |
| imidazole | O=C(O)[C@]12CC[C@H]1[C@H]1N=C[C@@H]2N1 | 0.78 ± 0.04 | -0.30 ± 0.04 |
| dimethylborane | CB[C@]1(C(=O)O)CC[C@@H]1C | 0.67 ± 0.03 | -1.21 ± 0.03 |
| hydroxylamine | NOC(=O)C1=CCC1.O | 1.85 ± 0.03 | -0.08 ± 0.03 |
| hydrogen bromide | OC(O)(Br)C1=CCC1 | 0.77 ± 0.02 | 0.26 ± 0.03 |
| hydrazine | NNC1CCC1=C(O)O | 0.91 ± 0.03 | -0.04 ± 0.03 |
| N,N-dimethylvinylamine | C[C@H](N(C)C)[C@@]1(C(=O)O)C=CC1 | 1.50 ± 0.04 | -0.73 ± 0.04 |
| methyl vinyl ether | CO[C@H]1C[C@@H]2CCC2=C(O)O1 | 1.07 ± 0.02 | -0.54 ± 0.02 |
| hydrogen chloride | OC(O)=C1CCC1Cl | 0.70 ± 0.02 | 0.11 ± 0.02 |
| acetic acid | CC(=O)OC(O)(O)C1=CCC1 | 0.77 ± 0.02 | 0.23 ± 0.02 |
| vinyl alcohol | O=CC[C@H]1CC[C@@H]1C(=O)O | 0.99 ± 0.02 | -1.56 ± 0.02 |
| 1-methoxybutadiene | CO[C@H]1C=CC[C@H]2CC[C@]21C(=O)O | 0.68 ± 0.02 | -1.82 ± 0.02 |
| hydrogen sulfide | OC(O)=C1CCC1S | 1.19 ± 0.02 | -0.01 ± 0.02 |